Loss of hydrogen bromide: 6 computed examples (gas phase, electronic energies; products apart; closed-shell steps only; ±2 kJ/mol)

(barrier, reaction energy; kJ/mol)
C[C@@](Cl)(Br)[C@@](C)(O)[SiH3]>>Br.C=C(Cl)C(C)(O)[SiH3]  152  85
CN1CC(Br)O1>>Br.CN1C=CO1  189  98
C/C=C(/C)C(Br)C(C)C>>Br.C=C/C(C)=C\C(C)C  194  84
CC1(C)C[SiH2]SC1(Br)Br>>Br.CC1(C)C[SiH]=[S+][C-]1Br  207  217
NC[C@](F)(Br)[C@@H](N)F>>Br.NC/C(F)=C(/N)F  268  111
CC1=CNCCC1Br>>Br.CC1=CNCC=C1  374  95